Easiest reactions found, calculated (gas phase, no zero-point energy; reactants and products apart; closed-shell steps only)

**CO[C@@H](C)[C@](C)(N)C(C)=O**
- C=CC(C)(N)C(C)=O.CO: barrier 291 ± 3 kJ/mol   ΔE 84 ± 3 kJ/mol
- C.COC(C)C(C)=N.[C-]#[O+]: barrier 351 ± 3 kJ/mol   ΔE 81 ± 3 kJ/mol
- C.CO/C(C)=C(\N)C(C)=O: barrier 495 ± 3 kJ/mol   ΔE 66 ± 3 kJ/mol

---

**O=CC1(O)CCC=N1**
- O[C@@H]1N2C=CC[C@]12O: barrier 198 ± 2 kJ/mol   ΔE 113 ± 2 kJ/mol
- N=CCCC(=O)C=O: barrier 207 ± 2 kJ/mol   ΔE 30 ± 2 kJ/mol
- O[C@@H]1O[C@@]12CCC=N2: barrier 224 ± 2 kJ/mol   ΔE 57 ± 2 kJ/mol
- C=O.OC1=NC=CC1: barrier 249 ± 3 kJ/mol   ΔE 86 ± 2 kJ/mol
- O.O=CC1=NC=CC1: barrier 270 ± 2 kJ/mol   ΔE 47 ± 2 kJ/mol
- [C-]#[N+]C(O)(C=O)CC: barrier 336 ± 2 kJ/mol   ΔE 86 ± 2 kJ/mol

---

**C=C(N)C(=N)N.O=c1ncc(=S)oo1**
- N=C(N)C(=N)CC1(O)N=CC(=S)OO1: barrier 34 ± 4 kJ/mol   ΔE -73 ± 4 kJ/mol
- N=C(N)C1(N)CSC2=CN1C(=O)OO2: barrier 133 ± 4 kJ/mol   ΔE 109 ± 4 kJ/mol

---

**CC#CC(=N)Cl.F[C@@H]1C[C@]12NO2**
- CC(=C=C(N)Cl)[C@@H]1[C@@H](F)[C@@]12NO2: barrier 223 ± 4 kJ/mol   ΔE -75 ± 4 kJ/mol

---

**CC1(CON)C=CC1**
- C=C/C=C(/C)CON: barrier 150 ± 3 kJ/mol   ΔE -43 ± 2 kJ/mol
- C[C@]12CON[C@H](C1)C2: barrier 267 ± 9 kJ/mol   ΔE -63 ± 2 kJ/mol

---

**C=C(C)C=N.CC(F)CC=N**
- CC(F)/C=C\NC(C)(C)C=N: barrier 179 ± 3 kJ/mol   ΔE -55 ± 3 kJ/mol
- C=C(C)[C@@H](N)/N=C/C[C@@H](C)F: barrier 189 ± 3 kJ/mol   ΔE -58 ± 3 kJ/mol
- C[C@H](C=N)C/N=C\C[C@@H](C)F: barrier 351 ± 3 kJ/mol   ΔE -50 ± 3 kJ/mol

---

**C=C(CC)CC(CN)CC=N**
- C=C(CC)CC(=C)CC=N.N: barrier 311 ± 3 kJ/mol   ΔE 54 ± 3 kJ/mol
- CC[C@@H]1CN=CC[C@H](CN)C1: barrier 384 ± 3 kJ/mol   ΔE -50 ± 3 kJ/mol

---

**C=Cc1cc(=O)so1.OC1ON=C1S**
- C[C@@H](c1cc(=O)so1)N1O[C@@H](O)C1=S: barrier 88 ± 4 kJ/mol   ΔE -103 ± 4 kJ/mol
- C=C[C@@]1(N2O[C@@H](O)C2=S)CC(=O)SO1: barrier 94 ± 4 kJ/mol   ΔE -36 ± 4 kJ/mol
- O=C1C=C(CCN2OC(O)=C2S)OS1: barrier 159 ± 4 kJ/mol   ΔE -41 ± 4 kJ/mol